Calculated reactions, lowest barriers found (electronic energies, gas phase; reactants and products apart; closed-shell steps only)

reactant: C=C(CC)SCCC
product: C=CC.CCC(C)=S
barrier: 195 ± 2 kJ/mol
reaction energy: 78 ± 2 kJ/mol

reactant: C=C(CC)SCCC
product: C=C([CH-]C)[SH+]CCC
barrier: 341 ± 2 kJ/mol
reaction energy: 305 ± 2 kJ/mol

reactant: C=C(CC)SCCC
product: C#CCC.CCCS
barrier: 352 ± 2 kJ/mol
reaction energy: 153 ± 2 kJ/mol

reactant: C=C(CC)SCCC
product: C=CCC.CCC=S
barrier: 402 ± 3 kJ/mol
reaction energy: 101 ± 2 kJ/mol

reactant: C=C(CC)SCCC
product: CC[C@]1(C)SC[C@@H]1C
barrier: 417 ± 2 kJ/mol
reaction energy: -22 ± 2 kJ/mol

reactant: C=C(CC)SCCC
product: C=C(C)CSCCC
barrier: 481 ± 2 kJ/mol
reaction energy: -2 ± 2 kJ/mol

reactant: C[C@]1(O)[C@@H](F)CN[C@@]1(Cl)Br
product: C[C@@]1(O)C(Br)=NC[C@@H]1F.Cl
barrier: 100 ± 3 kJ/mol
reaction energy: 40 ± 3 kJ/mol

reactant: C[C@]1(O)[C@@H](F)CN[C@@]1(Cl)Br
product: C[C@@]1(Cl)[C@@H](F)CN[C@]1(O)Br
barrier: 221 ± 3 kJ/mol
reaction energy: -19 ± 3 kJ/mol

reactant: C[C@]1(O)[C@@H](F)CN[C@@]1(Cl)Br
product: Br.C[C@@]1(Cl)NC[C@H](F)C1=O
barrier: 237 ± 3 kJ/mol
reaction energy: 36 ± 3 kJ/mol

reactant: C[C@]1(O)[C@@H](F)CN[C@@]1(Cl)Br
product: C[C@]1(O)C=CN[C@@]1(Cl)Br.F
barrier: 282 ± 3 kJ/mol
reaction energy: 45 ± 3 kJ/mol

reactant: C[C@]1(O)[C@@H](F)CN[C@@]1(Cl)Br
product: C[C@]1(O)C[C@@H](F)N[C@@]1(Cl)Br
barrier: 301 ± 3 kJ/mol
reaction energy: -27 ± 3 kJ/mol

reactant: C[C@]1(O)[C@@H](F)CN[C@@]1(Cl)Br
product: C=C1[C@@H](F)CN[C@@]1(Cl)Br.O
barrier: 324 ± 3 kJ/mol
reaction energy: 79 ± 3 kJ/mol

reactant: CN/C=N/C(=O)CNO
product: C/N=C/NC(=O)CNO
barrier: 204 ± 3 kJ/mol
reaction energy: 8 ± 3 kJ/mol

reactant: CN/C=N/C(=O)CNO
product: CN/C=N/C1(O)CNO1
barrier: 217 ± 3 kJ/mol
reaction energy: 83 ± 3 kJ/mol

reactant: CN/C=N/C(=O)CNO
product: CN/C=N/C(=O)C=N.O
barrier: 229 ± 3 kJ/mol
reaction energy: -103 ± 3 kJ/mol

reactant: CN/C=N/C(=O)CNO
product: C=NO.CNCN=C=O
barrier: 262 ± 3 kJ/mol
reaction energy: 77 ± 3 kJ/mol

reactant: CN/C=N/C(=O)CNO
product: CN/C=N/C(O)=C\NO
barrier: 287 ± 3 kJ/mol
reaction energy: 72 ± 3 kJ/mol

reactant: B/C(F)=N/C.SC1CCSC1
product: C/[NH+]=C(\F)[BH2-]C1(S)CCSC1
barrier: 102 ± 3 kJ/mol
reaction energy: -116 ± 3 kJ/mol

reactant: C[C@]12P[C@@]1(O)N[C@@]2(N)ON
product: CC1(C(N)(N)ON)PC1=O
barrier: 185 ± 3 kJ/mol
reaction energy: -29 ± 3 kJ/mol

reactant: CC(/N=N\C#N)=N/C(=O)O
product: N#N.[C-]#[N+]/C(C)=N\C(=O)O
barrier: 159 ± 3 kJ/mol
reaction energy: -214 ± 3 kJ/mol

reactant: CC(/N=N\C#N)=N/C(=O)O
product: C/C(N=C=O)=N/N(O)C#N
barrier: 220 ± 3 kJ/mol
reaction energy: 97 ± 3 kJ/mol

reactant: CC(/N=N\C#N)=N/C(=O)O
product: CC12N=NC(=N1)OC(O)=N2
barrier: 268 ± 3 kJ/mol
reaction energy: 206 ± 3 kJ/mol

reactant: NO/C=N/OCC=O
product: C=COC(N=O)ON
barrier: 209 ± 2 kJ/mol
reaction energy: 90 ± 2 kJ/mol

reactant: NO/C=N/OCC=O
product: NOC1NOC=CO1
barrier: 225 ± 2 kJ/mol
reaction energy: 8 ± 2 kJ/mol

reactant: NO/C=N/OCC=O
product: N=CON.O=CC=O
barrier: 264 ± 2 kJ/mol
reaction energy: -97 ± 2 kJ/mol

reactant: NO/C=N/OCC=O
product: NO/C=N/O/C=C/O
barrier: 295 ± 2 kJ/mol
reaction energy: 42 ± 2 kJ/mol

reactant: NO/C=N/OCC=O
product: C=C=O.NOCN=O
barrier: 316 ± 2 kJ/mol
reaction energy: 116 ± 2 kJ/mol

reactant: NO/C=N/OCC=O
product: N=O.[CH]NOCC=O
barrier: 348 ± 2 kJ/mol
reaction energy: 304 ± 2 kJ/mol

reactant: CC(=O)C[NH2+][B-](F)(F)F
product: CC(=O)CNB(F)F.F
barrier: 181 ± 3 kJ/mol
reaction energy: 131 ± 3 kJ/mol

reactant: CC(=O)C[NH2+][B-](F)(F)F
product: CC1(O)C[NH+]1[B-](F)(F)F
barrier: 224 ± 3 kJ/mol
reaction energy: 89 ± 3 kJ/mol

reactant: CC(=O)C[NH2+][B-](F)(F)F
product: C=C(O)C[NH2+][B-](F)(F)F
barrier: 297 ± 3 kJ/mol
reaction energy: 48 ± 3 kJ/mol

reactant: CC(=O)C[NH2+][B-](F)(F)F
product: C/C(O)=C\[NH2+][B-](F)(F)F
barrier: 306 ± 3 kJ/mol
reaction energy: 65 ± 3 kJ/mol

reactant: CC(=O)C[NH2+][B-](F)(F)F
product: C/C(O)=C/[NH2+][B-](F)(F)F
barrier: 315 ± 3 kJ/mol
reaction energy: 50 ± 3 kJ/mol

reactant: CC(=O)C[NH2+][B-](F)(F)F
product: C.O=C=C[NH2+][B-](F)(F)F
barrier: 387 ± 3 kJ/mol
reaction energy: 157 ± 3 kJ/mol

reactant: CC(=O)C[NH2+][B-](F)(F)F
product: F[B-](F)(F)[NH2+]CC1CO1
barrier: 397 ± 9 kJ/mol
reaction energy: 123 ± 3 kJ/mol